[1,2] hydrogen shift, calculated reaction energy (gas phase, electronic energies; closed-shell steps only; machine-learned potential, ±0.02 eV)

(reaction energy; eV)
C1=NC2ON=C2CCN1 → C1=[NH+]CCC2[N-]OC2=N1: +1.43
C/C(=N\C=N/S)PN → CC(/N=C\N[S-])=[PH]=[NH2+]: +0.19
NCC1=NCN=C1 → NCC1=NCN[C]1: +1.52
C=C/C(=N/O)[SiH2]C → C=C/C(=[NH+]/[O-])[SiH2]C: +0.28
CC1(CN)C=CC=NO1 → CC1(CN)C=C[C]NO1: +1.53
CSC1=C(Cl)CN1 → CSC1=[NH+][CH-]C1Cl: +1.38